Computed reactions, easiest found (electronic energies, gas phase; ±3 kJ/mol)

Reactant: C=C(Cl)SN/C(=C\[SiH3])CC
Product: CCC(=N)C([SiH3])CC(=S)Cl
Reaction energy: -63 kJ/mol
Barrier: 93 kJ/mol

Reactant: C=C(Cl)SN/C(=C\[SiH3])CC
Product: CC/C(=C/[SiH3])N=S=C(C)Cl
Reaction energy: 88 kJ/mol
Barrier: 203 kJ/mol

Reactant: C=C(Cl)SN/C(=C\[SiH3])CC
Product: CC/C(=C/[SiH3])N1SC1(C)Cl
Reaction energy: 32 kJ/mol
Barrier: 308 kJ/mol